Calculated relative energies of isomers, eV (electronic energies, gas phase; best shapes found)

| isomer | energy |
|---|---|
| C=C/N=C/C(=N)F | 0.00 |
| C=C/N=C(/F)C=N | 0.23 ± 0.02 |
| C=CN1[C@H]2N[C@]21F | 3.16 ± 0.02 |

| isomer | energy |
|---|---|
| C=C(NO)C(C)=O | 0.00 |
| CC(O)C1=NOC1 | 0.78 ± 0.09 |
| C=C(N=O)C(C)O | 0.80 ± 0.09 |
| C[C@H]1O[C@]1(C)N=O | 1.18 ± 0.09 |

| isomer | energy |
|---|---|
| C=C=C/C=[NH+]/C(C)=O | 0.00 |
| C=C1CC=[N+]1C(C)=O | 0.40 ± 0.02 |
| C#CC/C=[NH+]/C(C)=O | 0.44 ± 0.02 |

| isomer | energy |
|---|---|
| C/C(=C\C=O)c1ccc(C#N)cc1 | 0.00 |
| N#Cc1ccc(C2C=COC2)cc1 | 0.17 ± 0.04 |
| N#Cc1ccc([C@H]2[C@H]3CO[C@H]32)cc1 | 1.64 ± 0.04 |

| isomer | energy |
|---|---|
| O=C1C=C=C(S)N=CC1Cl | 0.00 |
| C#CC(=S)/N=C\C(Cl)C=O | 0.45 ± 0.03 |
| C=C1C(=S)N1/C=C(/Cl)C=O | 0.78 ± 0.03 |
| Cl[C@H]1C=NC2=C=C[C@@H]1OS2 | 1.55 ± 0.03 |
| Cl[C@H]1C=NC2=C=C[C@H]1OS2 | 1.59 ± 0.03 |

| isomer | energy |
|---|---|
| C[C@H]1C[C@]2(Cl)[C@H](C#N)[C@]12C | 0.00 |
| C=C(C)/C(C)=C(/Cl)C=C=N | 0.59 ± 0.03 |
| CC1=C(C)C(Cl)(C=C=N)C1 | 0.75 ± 0.03 |

| isomer | energy |
|---|---|
| C#C/C(C)=C/C=O | 0.00 |
| C#CC/C=C\C=O | 0.25 ± 0.01 |
| C#CC1C=COC1 | 0.27 ± 0.01 |
| C#C[C@H]1C[C@H]1C=O | 0.41 ± 0.01 |
| C#CC1C[C]OC1 | 1.94 ± 0.01 |
| [CH-]=C=C1C=C[OH+]C1 | 3.22 ± 0.01 |

| isomer | energy |
|---|---|
| C/C(=C\C=O)N(C)C | 0.00 |
| C=C(CC=O)N(C)C | 0.28 ± 0.02 |
| CN(C)C1C=COC1 | 0.47 ± 0.02 |
| CN(C)[C@H]1[C@H]2CO[C@H]21 | 1.95 ± 0.02 |
| CN(C)[C-]1C=C[OH+]C1 | 3.79 ± 0.03 |

| isomer | energy |
|---|---|
| [NH-]SC1=C(N=[SH+])CCC1 | 0.00 |
| [S-][N+]1=C2CCCC2SN1 | 0.13 ± 0.03 |
| SN1NSC2=C1CCC2 | 0.28 ± 0.03 |
| [S-]N1[NH2+]SC2=C1CCC2 | 1.36 ± 0.03 |

| isomer | energy |
|---|---|
| C=CC(=C=O)[C@H]1C[C@@H]1O | 0.00 |
| C=CC#COC(C)C=O | 0.98 ± 0.02 |
| C=CC#COCCC=O | 1.03 ± 0.02 |
| C=CC#COC(O)C=C | 1.20 ± 0.02 |
| C=CC#COC/C=C/O | 1.33 ± 0.02 |
| C=CC#CO[C@H]1C[C@@H]1O | 1.87 ± 0.02 |